Lowest calculated barriers found (gas phase, no zero-point energy; products apart; closed-shell steps only)

CC(N)CC#N
→ C=C=N.CC=N: barrier 55.3 ± 0.4 kcal/mol   ΔE 45.8 ± 0.4 kcal/mol
→ C/C=C/C#N.N: barrier 57.6 ± 0.4 kcal/mol   ΔE 15.1 ± 0.4 kcal/mol
→ C=C=N.C=CN: barrier 66.4 ± 0.4 kcal/mol   ΔE 48.8 ± 0.4 kcal/mol
→ C=CCC#N.N: barrier 75.3 ± 0.4 kcal/mol   ΔE 18.6 ± 0.4 kcal/mol
→ C.N#CCC=N: barrier 90.4 ± 2.0 kcal/mol   ΔE 19.4 ± 0.4 kcal/mol
→ CC1CC(=N)N1: barrier 90.8 ± 0.4 kcal/mol   ΔE 14.7 ± 0.4 kcal/mol
→ CC(N)C=C=N: barrier 94.0 ± 0.4 kcal/mol   ΔE 27.9 ± 0.4 kcal/mol